[1,4] hydrogen shift: 6 computed examples (gas phase, electronic energies; closed-shell steps only; from a machine-learned potential)

reaction energy, barrier in kJ/mol
CC(=O)[SH+]CC1CO1 | CC(=O)SCC1C[OH+]1 | -25 ± 2 | 2 ± 2
C=C(C(O)=S)N(O)CCO | C/C(C(O)=S)=[N+](\[O-])CCO | -30 ± 3 | 141 ± 3
CCC1(NN)N=N1 | CCC1(N[NH-])N=[NH+]1 | 164 ± 9 | 174 ± 2
BN(N)C#CCC1CN1 | B[N+](=N)/[C-]=C/CC1CN1 | 144 ± 3 | 287 ± 3
C=C1C[SiH2]NN1C[SiH3] | CC1=[N+](C[SiH3])[N-][SiH2]C1 | 24 ± 2 | 301 ± 2
C=C(OC)C(CS)=C(C)C | C=[O+][C-](C)C(CS)=C(C)C | 179 ± 3 | 330 ± 9